Computed reactions, easiest found (gas phase, no zero-point energy; products apart; from a machine-learned potential)

# C#C[C@@H](C)[C@](Br)(CC)CN
→ Br.C#CC(C)/C(=C\C)CN: activation energy 54.3 ± 0.7 kcal/mol   energy change 23.1 ± 0.7 kcal/mol
→ C=C1NC[C@@](Br)(CC)[C@@H]1C: activation energy 84.1 ± 2.1 kcal/mol   energy change -31.4 ± 0.7 kcal/mol
→ C#C[C@@H](C)[C@H](Br)CC.C=N: activation energy 105.0 ± 0.7 kcal/mol   energy change 23.1 ± 0.7 kcal/mol